Easiest reactions found, calculated (electronic energies, gas phase; relative to separate molecules; closed-shell steps only)

product, barrier, reaction energy (eV)

C=CN(C)C.C=COC
C=C(OC)C(C)N(C)C	2.82 ± 0.03	-0.95 ± 0.03
CC(CCC=O)N(C)C	3.02 ± 0.09	-1.61 ± 0.03
C=COC(CC)N(C)C	3.10 ± 0.03	-1.08 ± 0.03
COC(C)/C=C\N(C)C	3.50 ± 0.09	-0.81 ± 0.03
CCC(C/C=N\C)OC	3.51 ± 0.09	-1.17 ± 0.03
C=COCCCN(C)C	4.15 ± 0.03	-0.90 ± 0.03